[R]C=CN(C)C with hydrogen fluoride (addition): calculated barriers for 15 substituents R (gas phase, no zero-point energy; relative to separate molecules; lowest routes found; ±0.03 eV)

R = vinyl: C=C/C=C/N(C)C.F → C=CCC(F)N(C)C

barrier, eV
C=CC/C=C/N(C)C.F → C=CCCC(F)N(C)C: 0.91
CN(C)/C=C/C(C)(C)C.F → CN(C)C(F)CC(C)(C)C: 0.92
CC(C)/C=C/N(C)C.F → CC(C)CC(F)N(C)C: 0.95
CN(C)/C=C/Cc1ccccc1.F → CN(C)C(F)CCc1ccccc1: 0.95
C#CC/C=C/N(C)C.F → C#CCCC(F)N(C)C: 0.97
CN(C)/C=C/N.F → CN(C)C(F)CN: 0.98
COC/C=C/N(C)C.F → COCCC(F)N(C)C: 0.98
CN(C)/C=C/CO.F → CN(C)C(F)CCO: 1.01
CN(C)/C=C/P(C)C.F → CN(C)C(F)CP(C)C: 1.02
CN(C)/C=C/CCO.F → CN(C)C(F)CCCO: 1.04
CN(C)/C=C/CF.F → CN(C)C(F)CCF: 1.05
CC(=O)/C=C/N(C)C.F → CC(=O)CC(F)N(C)C: 1.11
C=C/C=C/N(C)C.F → C=CCC(F)N(C)C: 1.15
CN(C)/C=C/C(=O)O.F → CN(C)C(F)CC(=O)O: 1.20
CC(=O)N/C=C/N(C)C.F → CC(=O)NCC(F)N(C)C: 1.24